Retro-[2+1] cycloaddition: 4 computed examples (electronic energies, gas phase; products apart; closed-shell steps only; from a machine-learned potential)

(barrier, reaction energy; kcal/mol)
- O=CN(O)C1N=N1 → N#N.[CH]N(O)C=O: 18.4 ± 0.5, -22.0 ± 0.5
- O=C1CN1CBr → C=NCBr.[C-]#[O+]: 28.6 ± 0.4, -15.2 ± 0.4
- COC1C(=O)C1(C)C → COC=C(C)C.[C-]#[O+]: 32.1 ± 0.3, -23.9 ± 0.3
- C#C[C@H](N[C@H]1BN1)SC → [BH-]#[NH+].[CH]NC(C#C)SC: 67.0 ± 2.1, 34.2 ± 0.6